Calculated reaction path (gas phase, no zero-point energy; ±0.6 kcal/mol)

C[Si](C)(C)CCN=[N+]=[N-] → C=C[Si](C)(C)C.[N-]=[N+]=N

Start (Å)
C -0.95 0.47 -0.39
C -1.49 -0.75 -1.11
N -2.75 -0.50 -1.84
N -2.63 0.33 -2.75
N -2.62 1.08 -3.60
Si 0.62 0.15 0.59
C 1.10 1.71 1.50
C 1.99 -0.36 -0.58
C 0.30 -1.23 1.82
H -0.74 1.26 -1.12
H -1.72 0.87 0.28
H -0.75 -1.16 -1.81
H -1.75 -1.54 -0.40
H 2.01 1.55 2.09
H 0.31 2.03 2.18
H 1.29 2.52 0.80
H 2.92 -0.51 -0.03
H 1.75 -1.29 -1.10
H 2.17 0.41 -1.33
H -0.51 -0.97 2.50
H 1.19 -1.42 2.42
H 0.04 -2.16 1.32

Saddle point (Å), 40.5 kcal/mol above the start
C -1.25 0.07 -0.04
C -1.74 -1.05 -0.72
N -2.18 -0.47 -2.74
N -1.70 0.59 -2.64
N -1.16 1.55 -2.18
Si 0.54 0.09 0.57
C 0.96 1.85 1.02
C 1.61 -0.51 -0.83
C 0.70 -1.03 2.05
H -1.03 0.99 -0.97
H -1.99 0.59 0.56
H -1.07 -1.79 -1.12
H -2.77 -1.36 -0.61
H 1.99 1.92 1.38
H 0.31 2.22 1.81
H 0.86 2.51 0.16
H 2.66 -0.49 -0.55
H 1.37 -1.53 -1.12
H 1.49 0.13 -1.71
H 0.04 -0.71 2.86
H 1.72 -1.02 2.44
H 0.44 -2.05 1.80

Product (Å), 15.4 kcal/mol from the start
C -1.35 -0.29 0.45
C -1.89 -0.99 -0.55
N -1.65 0.37 -4.06
N -1.37 1.01 -3.18
N -1.00 1.82 -2.31
Si 0.49 -0.10 0.75
C 0.90 1.72 0.87
C 1.42 -0.89 -0.65
C 0.90 -0.94 2.37
H -1.24 1.43 -1.40
H -2.05 0.18 1.15
H -1.27 -1.49 -1.29
H -2.96 -1.10 -0.68
H 1.96 1.85 1.13
H 0.31 2.21 1.63
H 0.73 2.23 -0.08
H 2.49 -0.80 -0.49
H 1.19 -1.96 -0.74
H 1.18 -0.41 -1.60
H 0.33 -0.51 3.19
H 1.96 -0.82 2.61
H 0.68 -2.00 2.33

Changing bonds at start, saddle and product (Å; atoms numbered as listed): C1–H10 1.10, 1.33, 2.53; C2–N3 1.48, 2.15, 3.77; N5–H10 3.12, 1.34, 1.02


CC#CC(=O)C(S)OC=O → CC#CC(=O)C=S.O=CO (loss of formic acid)

Start (Å)
C 3.05 -2.03 -0.47
C 2.01 -1.03 -0.63
C 1.15 -0.19 -0.77
C 0.11 0.80 -0.95
O 0.06 1.55 -1.89
C -0.95 0.79 0.15
S -0.20 1.41 1.67
O -2.04 1.58 -0.30
C -3.19 1.38 0.36
O -3.35 0.61 1.26
H 4.03 -1.57 -0.61
H 2.93 -2.82 -1.20
H 3.01 -2.47 0.53
H -1.29 -0.23 0.33
H -1.12 0.86 2.47
H -3.96 2.03 -0.06

Saddle point (Å), 29.0 kcal/mol above the start
C 3.35 -1.92 0.02
C 2.01 -1.43 -0.30
C 0.91 -1.03 -0.58
C -0.41 -0.51 -0.86
O -1.13 -0.93 -1.73
C -0.77 0.66 0.04
S -0.20 2.18 -0.48
O -2.52 0.52 0.03
C -3.17 1.49 0.45
O -2.71 2.61 0.88
H 3.86 -1.22 0.68
H 3.93 -2.03 -0.89
H 3.28 -2.89 0.50
H -0.69 0.41 1.10
H -1.72 2.68 0.61
H -4.26 1.40 0.48

Product (Å), 5.6 kcal/mol from the start
C 4.05 -1.16 -0.64
C 2.60 -1.16 -0.68
C 1.39 -1.17 -0.72
C -0.05 -1.21 -0.78
O -0.66 -2.10 -1.34
C -0.82 -0.11 -0.11
S -0.14 1.17 0.59
O -3.84 0.74 0.49
C -3.99 1.78 1.07
O -3.02 2.58 1.49
H 4.42 -0.27 -0.12
H 4.46 -1.17 -1.64
H 4.41 -2.04 -0.11
H -1.90 -0.24 -0.14
H -2.16 2.17 1.24
H -4.97 2.20 1.34

Changing bonds at start, saddle and product (Å; atoms numbered as listed): C6–O8 1.42, 1.76, 3.20; S7–H15 1.34, 1.93, 2.35; O10–H15 2.54, 1.03, 0.98


CC(=O)CNC(=O)CN → CC1(O)CN=C(CN)O1

Start (Å)
N 2.79 -1.09 -0.56
C 2.23 -1.00 0.78
C 0.72 -0.84 0.79
O 0.08 -0.90 1.83
N 0.16 -0.63 -0.43
C -1.20 -0.18 -0.50
C -1.34 1.33 -0.33
C -2.75 1.83 -0.14
O -0.38 2.06 -0.35
H 3.74 -0.77 -0.58
H 2.80 -2.05 -0.89
H 2.62 -0.11 1.27
H 2.46 -1.85 1.43
H 0.81 -0.40 -1.16
H -1.64 -0.45 -1.46
H -1.78 -0.68 0.28
H -3.45 1.30 -0.78
H -3.04 1.64 0.90
H -2.79 2.90 -0.33

Saddle point (Å), 45.4 kcal/mol above the start
N 2.95 -0.71 -0.39
C 2.16 -0.83 0.84
C 0.70 -0.54 0.58
O -0.01 -0.05 1.48
N 0.25 -0.80 -0.67
C -1.18 -0.58 -0.64
C -1.35 0.89 -0.43
C -2.55 1.55 0.11
O -0.39 1.58 -0.86
H 3.85 -1.14 -0.27
H 2.46 -1.21 -1.13
H 2.52 -0.13 1.58
H 2.20 -1.83 1.29
H 0.31 0.80 -1.04
H -1.61 -0.81 -1.62
H -1.72 -1.13 0.13
H -3.43 1.19 -0.42
H -2.64 1.23 1.15
H -2.48 2.63 0.05

Product (Å), 9.8 kcal/mol from the start
N 2.96 -1.34 -0.19
C 2.14 -0.51 0.68
C 0.79 -0.30 0.09
O 0.07 0.70 0.64
N 0.27 -0.99 -0.85
C -1.08 -0.45 -1.02
C -1.13 0.83 -0.17
C -2.32 0.98 0.74
O -1.03 1.99 -0.93
H 3.65 -1.85 0.34
H 2.36 -2.02 -0.66
H 2.61 0.46 0.82
H 1.98 -0.93 1.68
H -0.30 1.90 -1.54
H -1.28 -0.23 -2.06
H -1.80 -1.19 -0.68
H -3.23 1.04 0.14
H -2.39 0.13 1.41
H -2.22 1.90 1.31

Changing bonds at start, saddle and product (Å; atoms numbered as listed): N5–H14 1.01, 1.64, 3.03; O4–C7 3.41, 2.52, 1.45; O9–H14 2.85, 1.07, 0.96